Hydrogen shift, carried by another molecule: 4 computed examples (gas phase, electronic energies; reactants and products apart; closed-shell steps only; ±0.8 kcal/mol)

barrier, reaction energy in kcal/mol
- C/C(=C\N)CN.CNC=C(O)O → C/C(=C\N)CN.CNCC(=O)O: 19.2, -22.0
- COCC(F)=S.O=c1[nH]c(F)no1 → COCC(F)=S.O=c1nc(F)[nH]o1: 37.2, 8.2
- C=NNCCF.CNC#N → C=NNCCF.CN=C=N: 72.7, 3.6
- CSSCC=O.O=C=CC(P)Cl → CSS/C=C\O.O=C=CC(P)Cl: 75.1, 3.8